[1,5] shift of a group, calculated barrier and reaction energy (electronic energies, gas phase; closed-shell steps only)

(barrier, reaction energy; kJ/mol)
CC1=C[C@H](N)[C@H](Br)S1 | C/C([S-])=C/[C@@H]1[NH2+][C@@H]1Br | 302 ± 2 | 284 ± 2
C=c1nc(N)/c(=C(/C)Cl)s1 | CC(Cl)=C=C(N)/N=C1/CS1 | 279 ± 3 | 220 ± 3
COC1=NC(C)=C(N)[SiH]1C | COC1(C)N=C(C)C(N)=[SiH]1 | 270 ± 3 | 156 ± 3
C=C(Cl)/C(C)=N\C(C)C | C/C=N/C(C)=C(/Cl)CC | 284 ± 3 | -15 ± 3
CSC(=C=C=C=S)SC | CSC(=S)C#CC(C)=S | 355 ± 9 | -65 ± 3
COC1(NN)C=CC=N1 | COC1C=CN=C1NN | 137 ± 3 | -15 ± 3
C=NC#CCSCC | C=C=C=NCSCC | 217 ± 2 | 13 ± 2
NN=C=C=C=CCCl | C=CC#C/C(Cl)=N/N | 138 ± 2 | -94 ± 2
CC(CN)=C1CC1 | [CH2-]C1=C(C)C[NH2+]C1 | 210 ± 2 | 126 ± 2
CC/C(=C\C=O)C(C)=O | C=C(/C=C\OC)C(C)=O | 317 ± 2 | 91 ± 2